Computed reactions, easiest found (gas phase, electronic energies; relative to the pair in contact; products in contact; machine-learned potential, ±0.6 kcal/mol)

product, barrier, reaction energy (kcal/mol)

Start: O=C/C=C\C=O.O=N[O-]
O=NO.[O-]c1ccco1	30.1	-9.4
Start: C=C[O-].CC(=O)OCN
C=CO.C=N.CC(=O)[O-]	7.2	-1.5
C=C([O-])OCN.C=CO	14.0	8.5
C=C(OCN)OCC[O-]	79.6	41.8
Start: CO/C=C\C=O.[BH4-]
B.COC/C=C\[O-]	17.8	16.3
B.C.O=C/C=C\[O-]	25.3	-3.8
Start: N#CCN.[N-]=[N+]=[N-]
NCc1nn[n-]n1	30.6	-17.5
C=N.[C-]#N.[N-]=[N+]=N	37.4	25.1